Isomers, calculated energies in kJ/mol (gas phase, electronic energies; best shapes found; machine-learned potential, ±2 kJ/mol)

CN/C(C)=N\C=O  0
C/N=C(/C)NC=O  13
C=C(NC)NC=O  32
C=C(/N=C/O)NC  77
C/N=C1\CC(O)N1  99
C=C(/N=C\[O-])[NH2+]C  172

---

CC[C@H]1[C@@H](C)N[SiH2][C@@H]1O  0
CC[C@H](C(=O)[SiH3])[C@@H](C)N  95
CC[C@@H](C(C)=N)[C@@H](O)[SiH3]  100

---

CC(=N)[Si](N)(N)S  0
C=C(N)[Si](N)(N)S  2
CC(=[NH2+])[Si](N)(N)[S-]  6
C=C(N)[Si](N)([NH3+])[S-]  24

---

CCCPCC=C=N  0
CCCPC1C=C1N  105
CCCP/C=C\[C]N  109

---

CC/C=C/C(=N)SC  0
CCC=C=C(N)SC  94
CCC=C=C([NH-])[SH+]C  337

---

C=C(C=S)C=C=S  0
S=C[C@@]12C[C@@H]1C2=S  91
S=C=C1C/C1=C/S  117
S=C1C2=C(C2)C1S  332

---

N=C/C(CO)=N\N  0
N=N/C(=C\N)CO  11
N=C/C(=C\O)NN  36

---

CCCNC(=N)CC  0
CCC1(N)CCCN1  1
CCC(=N)CCCN  31
CCC(N)CCC=N  38
CC/C(N)=C/CCN  40

---

CCOC(=O)C(C)C(=O)Cl  0
CCC(C)C(=O)OC(=O)Cl  5
C/C=C(\OCC)OC(=O)Cl  123

---

C/C=N/CC(C)=S  0
C/N=C(/C)C(C)=S  5
C=N/C(C)=C(/C)S  6
CC1=NCC1(C)S  14
C=N/C(C)=C(\C)S  15
C=C=NCC(C)S  46